Calculated relative energies of isomers, kJ/mol (electronic energies, gas phase; best shapes found; ±2 kJ/mol)

| isomer | energy |
|---|---|
| CPCC(=N)SC | 0 |
| CP/C=C(\N)SC | 16 |
| CP/C=C(\[NH-])[SH+]C | 235 |

| isomer | energy |
|---|---|
| N=CCC(=O)Cl | 0 |
| N=CC(Cl)C=O | 58 |
| ClC1C=CNO1 | 183 |

| isomer | energy |
|---|---|
| C=C(CF)N=C=O | 0 |
| C=C1NC(=O)C1F | 52 |
| CC1=NC(=O)C1F | 70 |
| C=C1N=C(O)C1F | 118 |
| C=C=N/C(O)=C/F | 170 |
| CC1=NC(O)=C1F | 266 |

| isomer | energy |
|---|---|
| CC(CCF)SC(=O)F | 0 |
| C[C@@H]1S[C@@](O)(F)[C@H]1CF | 66 |
| CC(CCF)C(=O)SF | 100 |